[R]CCC(Br)C#CC (loss of hydrogen bromide): calculated barriers against R (gas phase, electronic energies; products apart; lowest routes found; ±0.7 kcal/mol)

R = difluoromethyl: CC#CC(Br)CCC(F)F → Br.CC#C/C=C/CC(F)F

barrier, reaction energy (kcal/mol)
amino: 47.5, 17.7
H: 49.2, 16.0
difluoromethyl: 49.8, 16.7
methoxy: 50.8, 18.7
dimethylamino: 51.2, 17.4